Easiest reactions found, calculated (gas phase, no zero-point energy; products apart; from a machine-learned potential, ±0.6 kcal/mol)

# CCC(O)(PS)C(C)=O

| product | barrier (kcal/mol) | reaction energy (kcal/mol) |
|---|---|---|
| CC/C(O)=C(\C)O.P=S | 25.6 | 33.1 |
| CC/C(=P/S)C(C)=O.O | 46.1 | 13.4 |
| C=C(O)C(O)(CC)PS | 73.2 | 13.4 |

# C/C=N/C1(C(C)=N)OCO1

| product | barrier (kcal/mol) | reaction energy (kcal/mol) |
|---|---|---|
| C/C=N/C(=O)C(C)=N.C=O | 32.7 | -3.2 |